Easiest reactions found, calculated (gas phase, no zero-point energy; reactants and products apart; closed-shell steps only)

reaction, barrier, reaction energy (kcal/mol)
O=N[C@@]1(Br)C[C@H]1O>>O=CC/C(Br)=N\O,4.1 ± 0.5,-32.3 ± 0.5
O=N[C@@]1(Br)C[C@H]1O>>OC1CC(Br)=NO1,26.2 ± 2.1,-41.1 ± 0.5
O=N[C@@]1(Br)C[C@H]1O>>OC1CON=C1Br,30.0 ± 2.1,-31.4 ± 0.5
C=C(ON)OP.C=C1SCCS1>>C=C(OP)ONC1(C)SCCS1,48.9 ± 0.8,-21.3 ± 0.8
C=C(ON)OP.C=C1SCCS1>>C=C([S-])[S+]1CCCC1(ON)OP,75.7 ± 2.2,1.1 ± 0.8
C[C@@H](NN)[C@H](C=O)CO>>C=O.CC(/C=C\O)NN,50.6 ± 0.6,24.2 ± 0.6
C[C@@H](NN)[C@H](C=O)CO>>CC(=N)C(C=O)CO.N,72.3 ± 0.7,-13.6 ± 0.6
O=C(CO)C1(N=S)CN1>>O=C(CO)C1=NSNC1,19.1 ± 2.1,-39.9 ± 2.1
O=C(CO)C1(N=S)CN1>>O=C(CO)C1=NSCN1,20.1 ± 2.1,-49.5 ± 2.1
O=C(CO)C1(N=S)CN1>>C=[NH+]/C(=N\[S-])C(=O)CO,21.6 ± 2.1,-15.8 ± 2.1
O=C(CO)C1(N=S)CN1>>C=[NH+]/C(=N/[S-])C(=O)CO,32.7 ± 2.1,-10.3 ± 2.1
CSN(C)NC#CCC(=O)Cl>>C=NSC.N=C=CCC(=O)Cl,32.2 ± 0.8,-21.3 ± 0.8
CSN(C)NC#CCC(=O)Cl>>CSN(C)Nc1ccc(Cl)o1,60.2 ± 0.8,-24.2 ± 0.8
CC[C@@H]1C[C@H]1CNC>>CC/C(C)=C\CNC,76.7 ± 0.6,-7.5 ± 0.6
CC[C@@H]1C[C@H]1CNC>>C=NC.CCC1CC1,107.8 ± 0.6,19.5 ± 0.6
N/C=C1\CNC1F>>F.N/C=C1/C=NC1,37.6 ± 0.5,11.9 ± 0.5
N/C=C1\CNC1F>>NC(F)C1=CNC1,41.1 ± 0.6,3.6 ± 0.5
N/C=C1\CNC1F>>N[C][C@@H]1CN[C@@H]1F,63.7 ± 0.5,31.1 ± 0.5
N/C=C1\CNC1F>>[NH-]/C=C1\C[NH2+]C1F,65.2 ± 0.5,43.3 ± 0.5
CC1=CC1(N)F.O=C(C=S)CS>>CC1=C[C@@]1(F)N[C@@](O)(C=S)CS,26.3 ± 0.8,-12.2 ± 0.8
CC1ONNC1=O>>C/C=C(\[O-])N[NH+]=O,50.6 ± 2.1,47.6 ± 2.1
CC1ONNC1=O>>CC([O-])C(=O)[NH+]=N,53.5 ± 0.5,32.6 ± 0.5
CC1ONNC1=O>>C/C=C(/[O-])N[NH+]=O,54.2 ± 2.1,49.4 ± 2.1
CC1ONNC1=O>>CC1ONN=C1O,56.1 ± 0.5,5.7 ± 0.5
CC1ONNC1=O>>CC1OC1=N.N=O,70.8 ± 0.5,53.8 ± 2.1
CC1ONNC1=O>>C=CC(=O)NNO,72.7 ± 0.5,6.3 ± 0.5
CC1ONNC1=O>>CC1=C(O)NNO1,83.9 ± 0.5,22.0 ± 0.5
CC1(NO)N=CC=C(N)O1>>C/C(=N/C=C\C(N)=O)NO,5.7 ± 0.7,-7.3 ± 0.7
CC1(NO)N=CC=C(N)O1>>C/C(=N\C=C/C(N)=O)NO,10.8 ± 0.7,-8.8 ± 0.7
CC1(NO)N=CC=C(N)O1>>CC1=NC=CC(N)(NO)O1,53.8 ± 2.1,-0.9 ± 0.7
CC1(NO)N=CC=C(N)O1>>CC1(N)C=CN=C(NO)O1,64.8 ± 0.7,-1.9 ± 0.7
CC(Cl)CC(=O)NC=N>>C#N.CC(Cl)CC(=N)O,37.0 ± 0.7,21.1 ± 0.6
CC(Cl)CC(=O)NC=N>>CC(Cl)CC(=O)/N=C/N,43.7 ± 0.6,-0.3 ± 0.6
CC(Cl)CC(=O)NC=N>>CC(Cl)C/C(O)=N\C=N,47.4 ± 0.6,12.2 ± 0.6
CC(Cl)CC(=O)NC=N>>C=CCC(=O)NC=N.Cl,55.5 ± 0.6,20.9 ± 0.6
CC(Cl)CC(=O)NC=N>>CC(Cl)/C=C(/O)NC=N,62.7 ± 0.6,15.8 ± 0.6
CC(Cl)CC(=O)NC=N>>CC(C)Cl.N=CN=C=O,90.0 ± 0.6,18.4 ± 0.6
C#CN1CC1Br.COB1C=C1C>>C#CN1B(OC)C=C(C)CC1Br,36.0 ± 0.8,-105.1 ± 0.9
C#CN1CC1Br.COB1C=C1C>>C=C1B(OC)[C@@H]1/C=C/N1C[C@H]1Br,39.2 ± 0.9,-27.2 ± 0.8
C#CN1CC1Br.COB1C=C1C>>COB1[C@@H]2C=C=NC[C@@H](Br)[C@]12C,43.3 ± 2.2,-52.6 ± 0.8
C#CN1CC1Br.COB1C=C1C>>C#CN1CC1(Br)B(/C=C/C)OC,44.0 ± 0.9,-45.0 ± 0.9